Isomers, calculated energies in kcal/mol (gas phase, electronic energies; best shapes found; ±0.6 kcal/mol)

| isomer | energy |
|---|---|
| N=C1[C@H](Br)C(=O)C[C@@H]1F | 0.0 |
| C=C1O[C@H](F)C(=N)[C@@H]1Br | 11.9 |
| C=C1OC(F)=C(N)C1Br | 15.4 |
| C=C(CBr)OC(F)C#N | 17.3 |
| C/C(=C/Br)OC(F)C#N | 21.0 |
| C#C[C@@H](Br)C(=N)[C@H](O)F | 33.5 |
| C=C1[OH+]C(F)C([NH-])=C1Br | 71.9 |

| isomer | energy |
|---|---|
| CC1=NN=C(F)C(O)C1 | 0.0 |
| C=C1CC(O)C(F)=NN1 | 2.2 |
| CC(C)=N/N=C(/F)C=O | 6.6 |
| CC1(O)CC=C(F)N=N1 | 8.2 |
| CC1CC(O)=C(F)N=N1 | 8.3 |
| C=C(C)N/N=C(/F)C=O | 11.1 |
| CC1=C[C@H](O)[C@@H](F)N=N1 | 11.5 |
| CC1=C[C@H](O)[C@H](F)N=N1 | 12.1 |
| O[C@H]1C[C@H]2CN2N=C1F | 20.8 |

| isomer | energy |
|---|---|
| OC1=NC[C@H]2C[C@@H]12 | 0.0 |
| O[C@]12C=NC[C@H]1C2 | 15.1 |
| C=C1[C@H](O)N2C[C@@H]12 | 43.6 |
| C=NC(O)C1=CC1 | 60.0 |
| CN1C(O)C12C=C2 | 79.5 |

| isomer | energy |
|---|---|
| C/C(C=N)=C(F)/C=C/N | 0.0 |
| C/C(C=N)=C(F)\C=C/N | 0.5 |
| CC(=C\N)/C(F)=C\C=N | 3.2 |
| C[C@]1(C=N)C(F)=C[C@H]1N | 18.9 |
| C[C@]12C(F)=C[C@H]1N[C@@H]2N | 28.8 |

| isomer | energy |
|---|---|
| C=N/N=C(\S)CO | 0.0 |
| C/N=N\C(=S)CO | 15.5 |
| CN1N=C(CO)S1 | 16.0 |
| C=NN1SC1CO | 23.2 |

| isomer | energy |
|---|---|
| CC(=S)C1CCNC1=O | 0.0 |
| CC(=S)C1=C([O-])[NH2+]CC1 | 25.8 |
| CC(=S)C(=C=O)CCN | 27.4 |
| CC1=C(C=O)C(CN)S1 | 31.1 |
| NCCC1=C(S)CC1=O | 34.5 |
| CC(=S)[C@]1(C=O)C[C@H]1N | 37.3 |
| NCC/C(C=O)=C1/CS1 | 40.9 |
| C/C(S)=C1\C(=O)C1CN | 63.3 |